Calculated reactions (gas phase, no zero-point energy; closed-shell steps only)

reactant: CO[C@@H:1](C(C)=[S:2])[C@H:3](C)[NH2:4]
product: CO/[CH:1]=C(\C)[SH:2].C[CH:3]=[NH:4]
bonds: broken C1–C3, N4–H5; formed S2–H5
barrier: 31 ± 1 kcal/mol

reactant: CO[C@@H:1](C(C)=[S:2])[C@H](C)N
product: CO/[C:1](=C(\C)[SH:2])C(C)N
bonds: broken C1–H3; formed S2–H3
barrier: 60 ± 1 kcal/mol

reactant: C[C@@H](CO)C[C@H:1](C)[CH2:2][Cl:3]
product: CC(CO)C[C:1](C)=[CH2:2].[ClH:3]
bonds: broken C1–H4, C2–Cl3; formed Cl3–H4
barrier: 59 ± 1 kcal/mol

reactant: C[C@H](C[C@H](C)[CH2:3][Cl:4])[CH2:1][OH:2]
product: CC(CC(C)[CH3:3])[CH:1]=[O:2].[ClH:4]
bonds: broken C1–H5, O2–H6, C3–Cl4; formed C3–H5, Cl4–H6
barrier: 67 ± 1 kcal/mol

reactant: C[C@H](CCl)C[C@@H:1](C)[CH2:2][OH:3]
product: CC(CCl)C[C:1](C)=[CH2:2].[OH2:3]
bonds: broken C1–H4, C2–O3; formed O3–H4
barrier: 73 ± 1 kcal/mol

reactant: C[C@H](CCl)C[C@@H:1](C)[CH2:2][OH:3]
product: CC(CCl)C[CH2:1]C.[CH2:2]=[O:3]
bonds: broken C1–C2, O3–H4; formed C1–H4
barrier: 95 ± 1 kcal/mol

reactant: C[C@H](CCl)[CH2:4][C@@H:1](C)[CH2:2][OH:3]
product: C[C@H](CCl)[CH2:4][CH2:2][C@@H:1](C)[OH:3]
bonds: broken C1–C4, C2–O3; formed C1–O3, C2–C4
barrier: 107 ± 1 kcal/mol

reactant: C/C(=N/[OH:1])[C:2](C)(C)[S:3]S
product: CC(N=[O:1])=[C:2](C)C.S[SH:3]
bonds: broken O1–H4, C2–S3; formed S3–H4
barrier: 50 ± 1 kcal/mol

reactant: C/C(=N/[OH:1])[C:2](C)(SS)[CH3:3]
product: C/C(N=[O:1])=[C:2](/C)SS.[CH4:3]
bonds: broken O1–H4, C2–C3; formed C3–H4
barrier: 74 ± 1 kcal/mol

reactant: C/C(=N/[OH:1])[C:2](C)(SS)[CH3:3]
product: C/C(N=[O:1])=[C:2](\C)SS.[CH4:3]
bonds: broken O1–H4, C2–C3; formed C3–H4
barrier: 75 ± 1 kcal/mol

reactant: CC#CC1(C)CN=C[NH:2]C1=[CH2:1]
product: CC#CC1(C)CN=C[N:2]=C1[CH3:1]
bonds: broken N2–H3; formed C1–H3
barrier: 69 ± 1 kcal/mol

reactant: C/C=N/[C:1](N)(OC)[Cl:2]
product: C/C=N/[C:1](=[NH2+])OC.[Cl-:2]
bonds: broken C1–Cl2
barrier: 8 ± 1 kcal/mol

reactant: C/[CH:1]=N/[C:2](N)(Cl)[O:3][CH3:4]
product: C[CH2:1]/N=[C:2](/N)Cl.[O:3]=[CH2:4]
bonds: broken C2–O3, C4–H5; formed C1–H5
barrier: 43 ± 1 kcal/mol

reactant: CO[C:3](/[N:2]=[CH:1]/C)([NH2:4])[Cl:5]
product: CO[C:3]([NH:2][CH:1](C)[Cl:5])=[NH:4]
bonds: broken C3–Cl5, N4–H6; formed C1–Cl5, N2–H6
barrier: 55 ± 1 kcal/mol

reactant: C=C(C)CC[C:1](C)([NH2:2])[NH2:3]
product: C=C(C)CC[C:1](C)=[NH:2].[NH3:3]
bonds: broken C1–N3, N2–H4; formed N3–H4
barrier: 57 ± 1 kcal/mol

reactant: CC(N)(N)C[CH2:3][C:2](C)=[CH2:1]
product: CC(N)(N)C[C@H:3]1[CH2:1][C@H:2]1C
bonds: broken C3–H4; formed C1–C3, C2–H4
barrier: 79 ± 2 kcal/mol

reactant: C=C(C)CC[C:1](N)([CH3:2])[NH2:3]
product: C=C(C)CC[C:1](N)=[NH:3].[CH4:2]
bonds: broken C1–C2, N3–H4; formed C2–H4
barrier: 87 ± 1 kcal/mol

reactant: C[C@@:1](N)(C#C[OH:2])[O:3][C@@H:4]1C[O:5]1
product: C([CH:4]=[O:3])[OH:5].C[C:1](N)=C=C=[O:2]
bonds: broken C1–O3, O2–H6, C4–O5; formed O5–H6
barrier: 17 ± 1 kcal/mol

reactant: C[C@@:1](C#C[OH:3])(O[C@@H]1CO1)[NH2:2]
product: C[C:1](=C=C=[O:3])OC1CO1.[NH3:2]
bonds: broken C1–N2, O3–H4; formed N2–H4
barrier: 38 ± 1 kcal/mol

reactant: C[C@@:1](N)(C#[C:2]O)[O:3][C@@H:4]1CO1
product: C1O[C:4]1=[O:3].C[C:1](N)=C=[CH:2]O
bonds: broken C1–O3, C4–H5; formed C2–H5
barrier: 40 ± 1 kcal/mol

reactant: C[C@@:1](N)(C#C[OH:2])[O:3][C@@H]1CO1
product: C1OC1[OH:3].C[C:1](N)=C=C=[O:2]
bonds: broken C1–O3, O2–H4; formed O3–H4
barrier: 42 ± 1 kcal/mol

reactant: C[C@:1](C#CO)([NH2:2])[O:3][C@@H]1CO1
product: C1OC1[OH:3].C[C:1](C#CO)=[NH:2]
bonds: broken C1–O3, N2–H4; formed O3–H4
barrier: 45 ± 1 kcal/mol

reactant: C[C@@](N)(C#CO)O[C@@H:1]1[CH2:2][O:3]1
product: CC(N)(C#CO)O[CH2:1][CH:2]=[O:3]
bonds: broken C1–O3, C2–H4; formed C1–H4
barrier: 53 ± 1 kcal/mol

reactant: N#CC1C[NH:1][CH2:2][O:3]C1
product: N#CC(C[N:1]=[CH2:2])C[OH:3]
bonds: broken N1–H4, C2–O3; formed O3–H4
barrier: 67 ± 1 kcal/mol

reactant: C(#[N:1])[CH:2]1COC[NH:4][CH2:3]1
product: C(=[NH:1])=[CH:2]COC[N:4]=[CH2:3]
bonds: broken C2–C3, N4–H5; formed N1–H5
barrier: 71 ± 1 kcal/mol

reactant: C1OC[NH:3]CC1[C:2]#[N:1]
product: C1OC[N:3]2CC1[C:2]2=[NH:1]
bonds: broken N3–H4; formed N1–H4, C2–N3
barrier: 97 ± 1 kcal/mol

reactant: N#C[CH:1]1CNC[O:2][CH2:3]1
product: N#C[C:1]1([CH3:3])CNC[O:2]1
bonds: broken C1–H4, O2–C3; formed C1–O2, C3–H4
barrier: 110 ± 1 kcal/mol